Calculated relative energies of isomers, kJ/mol (electronic energies, gas phase; best shapes found; from a machine-learned potential, ±2 kJ/mol)

CC(=O)C#CC(N)O  0
C=C(O)/C=C1/OC1N  34
C=C(O)C#CC(N)O  41
C=C1O/C1=C/C(N)O  107